Lowest calculated barriers found (gas phase, electronic energies; reactants and products apart; closed-shell steps only)

Reactions of C=C(O)OC(C)(F)OC
→ C=C=O.COC(C)=O.F: ΔE = 7.4 ± 0.6 kcal/mol, activation energy 18.7 ± 0.6 kcal/mol
→ C=C(F)OC.CC(=O)O: ΔE = 0.0 ± 0.6 kcal/mol, activation energy 45.2 ± 0.7 kcal/mol
→ C=C=O.COC(C)(O)F: ΔE = 9.2 ± 0.6 kcal/mol, activation energy 50.0 ± 0.6 kcal/mol
→ COC(C)(F)OC(C)=O: ΔE = -23.7 ± 0.6 kcal/mol, activation energy 53.5 ± 0.6 kcal/mol
→ C=C(O)OC.CC(=O)F: ΔE = 1.8 ± 0.6 kcal/mol, activation energy 59.2 ± 0.6 kcal/mol
→ C=C(O)F.COC(C)=O: ΔE = 0.8 ± 0.6 kcal/mol, activation energy 64.5 ± 0.6 kcal/mol
→ CC(=O)F.CCC(=O)O: ΔE = -34.7 ± 0.6 kcal/mol, activation energy 68.3 ± 0.6 kcal/mol
→ C[C@@]1(F)OC[C@@](C)(O)O1: ΔE = -26.1 ± 0.6 kcal/mol, activation energy 80.7 ± 0.6 kcal/mol

Reactions of C=CC(N)C#CP
→ C[C@@H]1C(=C=P)[C@@H]1N: ΔE = 8.5 ± 0.5 kcal/mol, activation energy 40.2 ± 0.5 kcal/mol
→ C=C/C(N)=C/C#[PH2]: ΔE = 20.0 ± 0.5 kcal/mol, activation energy 57.7 ± 0.5 kcal/mol
→ C#CP.C=CC=N: ΔE = 17.7 ± 0.5 kcal/mol, activation energy 69.4 ± 0.5 kcal/mol
→ C#C.NC=C=CP: ΔE = 39.5 ± 0.5 kcal/mol, activation energy 69.9 ± 0.5 kcal/mol
→ NC1=CC(P)C=C1: ΔE = -37.3 ± 0.5 kcal/mol, activation energy 82.0 ± 0.5 kcal/mol

Reactions of CC(C)C1(C)NC=CN1C
→ C/N=C/[CH-]/[NH+]=C(\C)C(C)C: ΔE = 18.8 ± 0.8 kcal/mol, activation energy 34.2 ± 0.7 kcal/mol
→ C=C(N/C=C\NC)C(C)C: ΔE = 7.4 ± 0.7 kcal/mol, activation energy 66.7 ± 0.7 kcal/mol
→ C.CC(C)=C1NC=CN1C: ΔE = 13.1 ± 0.7 kcal/mol, activation energy 68.8 ± 0.8 kcal/mol
→ C/N=C/C/N=C(/C)C(C)C: ΔE = 3.5 ± 0.7 kcal/mol, activation energy 69.1 ± 2.1 kcal/mol
→ CCC.Cc1nccn1C: ΔE = -15.0 ± 0.7 kcal/mol, activation energy 74.0 ± 0.7 kcal/mol

Reactions of CC#CCSN.O=c1occ(CF)o1
→ CC(=C=CSN)C1(O)OC=C(CF)O1: ΔE = -1.1 ± 1.0 kcal/mol, activation energy 42.7 ± 1.0 kcal/mol
→ C=C=C(CSN)C1(O)OC=C(CF)O1: ΔE = 1.9 ± 1.0 kcal/mol, activation energy 43.9 ± 1.0 kcal/mol

Reactions of OCSC1=NCC1
→ C=O.S=C1CCN1: ΔE = 10.7 ± 0.5 kcal/mol, activation energy 17.8 ± 0.5 kcal/mol
→ C=NC(=C)SCO: ΔE = 4.2 ± 0.5 kcal/mol, activation energy 36.0 ± 0.5 kcal/mol
→ OCN1CCC1=S: ΔE = -11.7 ± 0.5 kcal/mol, activation energy 54.8 ± 0.5 kcal/mol
→ C=C.N#CSCO: ΔE = 10.1 ± 0.5 kcal/mol, activation energy 55.8 ± 2.1 kcal/mol
→ C=O.SC1=NCC1: ΔE = 23.5 ± 0.5 kcal/mol, activation energy 60.8 ± 0.5 kcal/mol

Reactions of C1O[C@@H]2C[C@H]1N=N2
→ C1=NN=CC1.C=O: ΔE = 15.0 ± 0.5 kcal/mol, activation energy 37.3 ± 0.5 kcal/mol
→ O=CC1CC=NN1: ΔE = -10.0 ± 0.5 kcal/mol, activation energy 55.6 ± 0.5 kcal/mol
→ C1[C@@H]2NN3[C@H]1[C@@H]3O2: ΔE = 7.7 ± 0.5 kcal/mol, activation energy 89.5 ± 2.1 kcal/mol

Reactions of CN(C)[SiH2]Cl
→ C=NC.[SiH3]Cl: ΔE = 43.2 ± 0.3 kcal/mol, activation energy 77.8 ± 0.4 kcal/mol
→ CN1C[SiH2]1.Cl: ΔE = 72.6 ± 0.4 kcal/mol, activation energy 84.5 ± 0.3 kcal/mol
→ CN1C[SiH]1Cl.[H][H]: ΔE = 52.5 ± 0.4 kcal/mol, activation energy 93.5 ± 0.4 kcal/mol
→ CN[SiH](C)Cl: ΔE = -18.6 ± 0.3 kcal/mol, activation energy 110.7 ± 2.0 kcal/mol

Reactions of C=C(N)C(=C)C#CCC
→ C=C(N)C(C)=C=C1CC1: ΔE = 16.9 ± 0.6 kcal/mol, activation energy 76.4 ± 0.7 kcal/mol
→ C=C=C=CCC.C=C=N: ΔE = 42.7 ± 0.7 kcal/mol, activation energy 76.6 ± 0.6 kcal/mol

Reactions of C/C(SN)=C(/O)C1C[SiH2]1
→ CC(=S)C1=CC[SiH2]O1.N: ΔE = -46.6 ± 0.6 kcal/mol, activation energy 22.3 ± 0.6 kcal/mol
→ CC1(SN)[SiH2]CC=C1O: ΔE = -29.6 ± 0.6 kcal/mol, activation energy 36.0 ± 0.6 kcal/mol
→ CC(=S)/C(O)=C\C[SiH2]N: ΔE = -45.4 ± 0.7 kcal/mol, activation energy 40.6 ± 0.8 kcal/mol
→ C=C(SN)/C(O)=C/[SiH2]C: ΔE = -19.5 ± 0.6 kcal/mol, activation energy 55.4 ± 0.6 kcal/mol
→ C[C@@H](SN)C(=O)[C@@H]1C[SiH2]1: ΔE = -11.0 ± 0.6 kcal/mol, activation energy 55.7 ± 0.6 kcal/mol

Reactions of CC(C)[C@@H]1CN[C@H](C)N1
→ C/C=N/C(CN)C(C)C: ΔE = 6.1 ± 0.6 kcal/mol, activation energy 60.3 ± 0.6 kcal/mol
→ C/C=N/CC(N)C(C)C: ΔE = 7.0 ± 0.6 kcal/mol, activation energy 61.7 ± 0.6 kcal/mol
→ C/C=N\CC(N)C(C)C: ΔE = 9.2 ± 0.6 kcal/mol, activation energy 72.8 ± 0.7 kcal/mol
→ C=CNCC(N)C(C)C: ΔE = 11.9 ± 0.6 kcal/mol, activation energy 87.4 ± 0.6 kcal/mol
→ CC(C)/C=C/NC(C)N: ΔE = 6.9 ± 0.6 kcal/mol, activation energy 91.3 ± 0.6 kcal/mol
→ CNC(C)/N=C/C(C)C: ΔE = 9.6 ± 0.6 kcal/mol, activation energy 98.0 ± 0.6 kcal/mol
→ C=NC(C)NCC(C)C: ΔE = 13.5 ± 0.6 kcal/mol, activation energy 100.0 ± 0.6 kcal/mol

Reactions of NOC1=NCCOC1
→ NN1CCOCC1=O: ΔE = -30.6 ± 0.6 kcal/mol, activation energy 45.0 ± 0.6 kcal/mol
→ C=NC(=C)ON.C=O: ΔE = 39.6 ± 0.6 kcal/mol, activation energy 64.6 ± 0.6 kcal/mol
→ C=C/N=C(\CO)ON: ΔE = 11.5 ± 0.6 kcal/mol, activation energy 79.5 ± 0.6 kcal/mol
→ C=C(NCC=O)ON: ΔE = 11.8 ± 0.6 kcal/mol, activation energy 92.1 ± 0.6 kcal/mol

Reactions of CON(C)CCC(O)CN
→ C=NCCC(O)CN.CO: ΔE = -15.5 ± 0.7 kcal/mol, activation energy 61.5 ± 0.7 kcal/mol
→ CON(C)C/C=C/CN.O: ΔE = 17.3 ± 0.7 kcal/mol, activation energy 75.4 ± 0.7 kcal/mol
→ CON(C)CC[C-](O)C[NH3+]: ΔE = 74.0 ± 0.7 kcal/mol, activation energy 80.9 ± 0.7 kcal/mol
→ CN.CON(C)CCC=O: ΔE = 17.6 ± 0.7 kcal/mol, activation energy 93.9 ± 0.7 kcal/mol
→ C=N.CON(C)CC[CH-][OH2+]: ΔE = 107.3 ± 0.7 kcal/mol, activation energy 101.2 ± 0.7 kcal/mol